Calculated reactions, lowest barriers found (electronic energies, gas phase; products apart, ions in contact; closed-shell steps only; machine-learned potential)

reaction, barrier, reaction energy (kcal/mol)
C=C=NOC(C)CC(=C)O -> C=C(O)CC(C)=O.CC#N | 25.7 ± 0.8 | -60.7 ± 0.7
C=C=NOC(C)CC(=C)O -> C=C(O)CC(C)OCC#N | 28.9 ± 2.1 | -52.3 ± 0.7
C=C=NOC(C)CC(=C)O -> C=CCC(=C)O.C=CN=O | 56.1 ± 0.7 | 19.6 ± 0.7
C=C(S)C(=O)OCCP -> C=C1SC1(O)OCCP | 36.6 ± 0.7 | 33.3 ± 0.6
C=C(S)C(=O)OCCP -> C=C(S)C(=O)O.C=CP | 56.1 ± 0.6 | 16.7 ± 0.6
C=C(S)C(=O)OCCP -> OC1(OCCP)CC1=S | 59.0 ± 0.6 | 48.2 ± 0.7
C=C(S)C(=O)OCCP -> CC(=S)C(=O)OCCP | 63.3 ± 0.6 | 0.5 ± 0.7
C=C(S)C(=O)OCCP -> C=C(S)C1OCCPO1 | 71.3 ± 0.7 | 1.2 ± 0.6
CCCN/C(CC)=N/C -> C=CC.CCC(=N)NC | 56.0 ± 0.6 | 16.4 ± 0.6
CCCN/C(CC)=N/C -> CCCN(C)C(=N)CC | 74.2 ± 0.6 | -1.0 ± 0.6
CCCN/C(CC)=N/C -> C.C=NC(=C)NCCC | 88.3 ± 0.7 | 25.8 ± 0.6
CCCN/C(CC)=N/C -> CC.CCCN=C=NC | 94.5 ± 0.6 | 21.9 ± 0.6
CCCN/C(CC)=N/C -> C=N/C(CC)=N/C.CC | 105.3 ± 0.6 | 25.9 ± 0.6
CC(=O)C1C=C[NH+]=C1CC(=O)O -> CC(=[OH+])C1C=CN=C1CC(=O)O | 59.4 ± 0.8 | 18.6 ± 0.8
CC(=O)C1C=C[NH+]=C1CC(=O)O -> CC(=O)C1C=C[NH+]=C1C.O=C=O | 70.0 ± 0.8 | -7.6 ± 0.8
CC(=O)C1C=C[NH+]=C1CC(=O)O -> CC(=O)C1C=C[N+](C(=O)O)=C1C | 101.0 ± 0.8 | 10.4 ± 0.8
C=C(CNC)C(C)F -> C=C(C)C(C)F.C=N | 54.7 ± 0.6 | 13.8 ± 0.6
C=C(CNC)C(C)F -> C=CC(=C)CNC.F | 56.5 ± 0.6 | 12.7 ± 0.6
C=C(CNC)C(C)F -> CNC[C@@]1(F)C[C@H]1C | 67.1 ± 0.6 | 8.1 ± 0.6
C=C(CNC)C(C)F -> C=CC(C)F.C=NC | 106.1 ± 0.6 | 20.5 ± 0.6
C[N+](C)=C(O)Cc1ccc(N)cc1 -> C[N+](C)=C(O)CC1=CCC(=N)C=C1 | 83.7 ± 0.9 | 34.7 ± 0.9
CC1(C)S[C@@H]1[C@](N)(F)Br -> Br.CC1(C)SC1C(=N)F | 28.3 ± 0.6 | 12.1 ± 0.6
CC1(C)S[C@@H]1[C@](N)(F)Br -> CC1(C)SC1C(=N)Br.F | 44.0 ± 0.6 | 9.2 ± 0.6
CC1(C)S[C@@H]1[C@](N)(F)Br -> C=C(C)[C@H](S)[C@](N)(F)Br | 55.6 ± 0.7 | 7.0 ± 0.6
CN(CO)C(NN)NO -> C=O.CNC(NN)NO | 45.4 ± 0.6 | 21.5 ± 0.6
CN(CO)C(NN)NO -> C[NH+](CO)C([N-]O)NN | 56.5 ± 0.6 | 46.1 ± 0.6
CN(CO)C(NN)NO -> CN(/C=N/O)CO.NN | 58.3 ± 0.6 | 8.9 ± 0.6
CN(CO)C(NN)NO -> CN(CO)C(=N)NN.O | 66.8 ± 0.7 | -39.7 ± 0.6
CN(CO)C(NN)NO -> CN(CO)NC(O)NN | 73.4 ± 0.7 | -15.9 ± 0.6